Calculated reactions, lowest barriers found (gas phase, no zero-point energy; products apart; from a machine-learned potential)

reaction, reaction energy, barrier (kcal/mol)
C#CCCC(O)OC>>C#CCCC=O.CO  15.0 ± 0.3  48.0 ± 0.3
C#CCCC(O)OC>>C=C1CCC(OC)O1  -26.8 ± 0.3  62.7 ± 0.3
C#CCCC(O)OC>>C#CC/C=C/OC.O  19.5 ± 0.3  69.7 ± 0.3
CO[C@](O)(C[Si](C)(C)C)[C@H]1CO1>>CO.C[Si](C)(C)CC(=O)C1CO1  11.6 ± 0.8  45.2 ± 0.8
CO[C@](O)(C[Si](C)(C)C)[C@H]1CO1>>COC(O)(CC=O)C[Si](C)(C)C  -20.3 ± 0.8  59.1 ± 0.9
COC(C)(O)c1ccc(C#N)cc1>>CC(=O)c1ccc(C#N)cc1.CO  10.3 ± 0.9  43.6 ± 0.9
COC(C)(O)c1ccc(C#N)cc1>>C=C(O)c1ccc(C#N)cc1.CO  21.5 ± 0.9  68.4 ± 0.9
COC(C)(O)c1ccc(C#N)cc1>>C.COC(=O)c1ccc(C#N)cc1  -5.1 ± 0.9  79.9 ± 0.9